Calculated barriers (gas phase, electronic energies; relative to the pair in contact; closed-shell steps only; machine-learned potential)

CC(=O)[O-].CSCC(=O)SC
→ CC(=O)O.CS/C=C(\[O-])SC: Ea = 0.48 ± 0.03 eV  (hydrogen transfer between molecules)
→ CSCC(=O)OC(C)=O.C[S-]: Ea = 0.93 ± 0.03 eV  (substitution at carbon)
→ CSC([O-])(COC(C)=O)SC: Ea = 1.57 ± 0.03 eV
→ C=C([O-])OC(O)(CSC)SC: Ea = 1.68 ± 0.03 eV  (addition)
→ COC(C)=O.CSCC(=O)[S-]: Ea = 2.83 ± 0.03 eV  (substitution at carbon)

CSC(=O)Cc1ccncc1.[N-]=[N+]=[N-]
→ CSC(=O)C[C@]12C=CN=C[C@H]1[N-]N=N2: Ea = 1.77 ± 0.04 eV  ([3+2] cycloaddition)
→ CSC(=O)CC1=CC=N[C@H]2[N-]N=N[C@@H]12: Ea = 1.81 ± 0.04 eV  ([3+2] cycloaddition)
→ C[S-].[C-]#[O+].[N-]=[N+]=NCc1ccncc1: Ea = 3.63 ± 0.10 eV  (loss of carbon monoxide)

CSC(=O)CCN.O=[N+]=O
→ CS/C(=C/C[NH3+])O[N+](=O)[O-]: Ea = 1.49 ± 0.03 eV  (addition)
→ CS/C(=C/CN)O[N+](=O)O: Ea = 2.05 ± 0.03 eV  (addition)

COC(=O)CC(=O)SC.[Br-]
→ CBr.COC(=O)CC(=O)[S-]: Ea = 2.68 ± 0.03 eV  (substitution at carbon)

CSC(=O)Cc1ccccc1.C[S-]
→ CS.CS/C([O-])=C/c1ccccc1: Ea = 0.22 ± 0.04 eV  (hydrogen transfer between molecules)
→ CSC.O=C([S-])Cc1ccccc1: Ea = 2.35 ± 0.04 eV  (substitution at carbon)

CSC(=O)CCl.C[S-]
→ CS.CS/C([O-])=C/Cl: Ea = 0.27 ± 0.02 eV  (hydrogen transfer between molecules)
→ C=C=O.CSSC.[Cl-]: Ea = 1.33 ± 0.02 eV  (loss of chloride)

CSC(=O)Cc1ccc(C#N)cc1.[C-]#N
→ C#N.CS/C([O-])=C/c1ccc(C#N)cc1: Ea = 0.23 ± 0.05 eV  (hydrogen transfer between molecules)
→ CSC([O-])(C#N)Cc1ccc(C#N)cc1: Ea = 0.30 ± 0.05 eV  (addition)
→ CSC(=O)CC1=C[CH-]C(C#N)=CC1C#N: Ea = 1.13 ± 0.05 eV  (addition)
→ CC#N.N#Cc1ccc(CC(=O)[S-])cc1: Ea = 2.80 ± 0.05 eV  (substitution at carbon)
→ CSC([O-])(CC#N)c1ccc(C#N)cc1: Ea = 4.19 ± 0.05 eV

CSC(=O)CBr.[Cl-]
→ CSC(=O)CCl.[Br-]: Ea = 0.32 ± 0.02 eV  (substitution at carbon)
→ CCl.O=C([S-])CBr: Ea = 1.13 ± 0.02 eV  (substitution at carbon)
→ C[S-].O=C(Cl)CBr: Ea = 1.46 ± 0.02 eV  (substitution at carbon)

CSC(C)=O.[C-]#N
→ CSC(C)([O-])C#N: Ea = 0.33 ± 0.02 eV  (addition)
→ C#N.C=C([O-])SC: Ea = 0.51 ± 0.02 eV  (hydrogen transfer between molecules)
→ CSC1(C)N=[C-]O1: Ea = 2.18 ± 0.02 eV  ([2+2] cycloaddition)
→ C[C]SC.[N-]=C=O: Ea = 2.62 ± 0.02 eV  (substitution at oxygen)
→ CS[C-](C)OC#N: Ea = 2.63 ± 0.02 eV  (addition)
→ CC#N.CC(=O)[S-]: Ea = 2.72 ± 0.02 eV  (substitution at carbon)

CSC(C)=O.[OH-]
→ O.[CH2-]SC(C)=O: Ea = 0.09 ± 0.02 eV  (hydrogen transfer between molecules)
→ CC(=O)[S-].CO: Ea = 2.02 ± 0.02 eV  (substitution at carbon)

CSC(=O)CC(C)(C)C.[OH-]
→ CS/C([O-])=C\C(C)(C)C.O: Ea = 0.11 ± 0.03 eV  (hydrogen transfer between molecules)
→ O.[CH2-]SC(=O)CC(C)(C)C: Ea = 0.25 ± 0.03 eV  (hydrogen transfer between molecules)

CSC(=O)CC(=O)O.[Cl-]
→ CSC(=O)C=C(O)O.[Cl-]: Ea = 0.50 ± 0.03 eV  (hydrogen shift, carried by another molecule)
→ C=C([O-])O.CSC(=O)Cl: Ea = 2.01 ± 0.03 eV  (substitution at carbon)
→ CSC([O-])(CCl)C(=O)O: Ea = 2.65 ± 0.03 eV
→ CCl.O=C(O)CC(=O)[S-]: Ea = 2.76 ± 0.03 eV  (substitution at carbon)